Isomers, calculated energies in kcal/mol (gas phase, electronic energies; best shapes found; machine-learned potential, ±0.6 kcal/mol)

isomer,energy
BNC(C)C(=C)C,0.0
BNCC=C(C)C,0.8
[BH3-][NH+]1C=C(C)CC1,21.1
[BH3-]/[NH+]=C/CC(=C)C,30.3
[BH3-][NH+]1CC1C(=C)C,44.9

isomer,energy
C=C/C(C#CCl)=C1/O[SiH2]1,0.0
OC1=[SiH]CC=C1C#CCl,1.6
O=C1C(=C=CCl)[C@H]2C[Si@@H]12,2.6
OC1=C(C#CCl)[C@H]2C[Si@@H]12,18.6

isomer,energy
C[C@H]1C[C@H](F)C(=O)N1,0.0
O=C1NCCCC1F,1.3
C=CCC(F)C(N)=O,11.2
C[C@H]1C[C@]1(F)C(N)=O,15.2
N=C1OCCCC1F,19.3
N[C@]1(O)C=CC[C@@H]1F,19.7
C=CCC(F)C(=N)O,24.2

isomer,energy
NC(S)/C=C\C(=O)CO,0.0
N=C(S)/C=C\C(O)CO,6.4
OC[C@H]1C=C[C@H](NS)O1,10.8
OC[C@H]1C[C@@H]2S[C@@H]2NO1,35.7
OC[C@H]1C=C[C@H](S)NO1,36.6
S[C@H]1C[C@@H]2OC[C@@H]2ON1,46.9
OC[C@H]1C=C[C@H]([S-])[NH2+]O1,58.6